Easiest reactions found, calculated (gas phase, electronic energies; from a machine-learned potential, ±1.5 kJ/mol)

From C=N/C=C/S

| product | barrier (kJ/mol) | reaction energy (kJ/mol) | kind |
|---|---|---|---|
| SC1C=NC1 | 151 | 28 | ring closure (ring of 4) |
| C/N=C/C=S | 259 | -11 | [1,5] hydrogen shift |